[R]C=C with methoxide (hydrogen transfer between molecules): computed barriers for 6 substituents R (gas phase, no zero-point energy; relative to the pair in contact; products in contact; lowest routes found)

R = 4-aminophenyl: C=Cc1ccc(N)cc1.C[O-] → C=[C-]c1ccc(N)cc1.CO

R,barrier / kJ/mol,reaction energy / kJ/mol
bromo,5 ± 1,-18 ± 2
methylsulfinyl,14 ± 2,1 ± 2
fluoro,17 ± 2,13 ± 2
acetyl,25 ± 1,8 ± 1
4-aminophenyl,42 ± 3,39 ± 3
methoxymethyl,48 ± 1,43 ± 1